Calculated relative energies of isomers, kcal/mol (electronic energies, gas phase; best shapes found; ±0.6 kcal/mol)

isomer,energy
CC[C@H]1C=N[C@H](O)C1,0
CCC(C)/C=N\C=O,6
CCC(C=N)CC=O,8

isomer,energy
CCC/C(N)=C(/S)Cl,0
CCCC(N)(Cl)C=S,0
CCCC(=N)C(S)Cl,2

isomer,energy
CC(=O)N1CCNNC1,0
C=NNCC/N=C(/C)O,18
C=C(O)N1CCNNC1,25
CC(=O)N1C[CH-]N[NH2+]C1,71

isomer,energy
CC#C/C(=C/N)[SiH2]C,0
C=C=C=C(CN)[SiH2]C,18
C[SiH2][C-]1C#CC[NH2+]C1,75